Substituent effects on [R]C1C2CCCC12, computed (electronic energies, gas phase; closed-shell steps only; lowest routes found)

R = 2-furyl: c1coc([C@@H]2[C@H]3CCC[C@H]32)c1 → C1=CC(Cc2ccco2)CC1

barrier, eV
ClC[C@H]1[C@@H]2CCC[C@H]12 → ClCCC1C=CCC1: 3.36 ± 0.02
C[C@H]1[C@@H]2CCC[C@H]12 → CCC1C=CCC1: 3.27 ± 0.01
S[C@H]1[C@@H]2CCC[C@H]12 → SCC1C=CCC1: 3.03 ± 0.02
NC[C@H]1[C@@H]2CCC[C@H]12 → NCCC1C=CCC1: 3.33 ± 0.02
c1coc([C@@H]2[C@H]3CCC[C@H]32)c1 → C1=CC(Cc2ccco2)CC1: 3.03 ± 0.02